Loss of formic acid, calculated barrier and reaction energy (gas phase, no zero-point energy; products apart; closed-shell steps only; machine-learned potential, ±0.4 kcal/mol)

barrier, reaction energy in kcal/mol
CS(=O)CC(O)O>>O=CO.[CH2-][S+](C)O  39.7  +31.4
CC=C=C(C)C(C)OCO>>C/C=C\C(C)=C/C.O=CO  44.9  -20.5
CC1(CC(O)O)CC1>>CC1(C)CC1.O=CO  82.8  +0.3
NCCC(O)O>>CCN.O=CO  87.3  +5.2
C#CCCC(O)O>>C#CCC.O=CO  84.3  +1.4
CC=C=C(C)C(C)OCO>>C/C=C/C(C)=C/C.O=CO  41.9  -23.2